Lowest calculated barriers found (gas phase, electronic energies; reactants and products apart; closed-shell steps only; machine-learned potential)

reaction, barrier, reaction energy (kcal/mol)
O=CO.OCCBr>>OC(O)OCCBr  40.8 ± 0.5  0.0 ± 0.5
O=CO.OCCBr>>O.O=COCCBr  47.1 ± 0.5  -1.6 ± 0.5
NC(=O)CBr.O=CO>>NC(O)(CBr)OC=O  13.1 ± 0.6  3.4 ± 0.6
NC(=O)CBr.O=CO>>N=C(CBr)OC(O)O  21.1 ± 0.6  10.3 ± 0.6
O=CCBr.O=CO>>O=COC(O)CBr  10.1 ± 0.5  -12.0 ± 0.5
O=CCBr.O=CO>>O[C@@H](Br)O[C@H]1CO1  55.0 ± 0.5  26.8 ± 0.5
O=CCBr.O=CO>>O=C(CBr)C(O)O  75.6 ± 0.5  -4.2 ± 0.5
C=CCCBr.O=CO>>CC(CCBr)OC=O  34.1 ± 0.6  -19.5 ± 0.6
C=CCCBr.O=CO>>O=COCCCCBr  39.6 ± 0.6  -16.1 ± 0.6
C=CCCBr.O=CO>>OC(O)C/C=C/CBr  40.9 ± 0.6  -4.6 ± 0.6
C=CCCBr.O=CO>>OCOC/C=C/CBr  56.7 ± 0.6  10.3 ± 0.6
CC(=O)CCBr.O=CO>>CC(O)(CCBr)OC=O  10.8 ± 0.6  -7.4 ± 0.6
CC(=O)CCBr.O=CO>>C=C(CCBr)OC(O)O  40.9 ± 0.7  11.5 ± 0.6
CC(=O)CCBr.O=CO>>O.O=CCC(=O)CCBr  81.0 ± 0.7  12.0 ± 0.7
O=CO.SCBr>>OC(O)SCBr  36.5 ± 0.4  0.5 ± 0.4
O=CO.SCBr>>O.O=CSCBr  45.5 ± 0.4  3.6 ± 0.4
O=CO.SCBr>>OC(O)C(S)Br  73.8 ± 0.4  -3.4 ± 0.4
COCBr.O=CO>>COCOC(O)Br  38.1 ± 0.6  3.6 ± 0.5
COCBr.O=CO>>CO.O=COCBr  71.2 ± 0.5  6.2 ± 0.5
COCBr.O=CO>>COC(O)OCBr  75.7 ± 0.5  0.0 ± 0.5
COCBr.O=CO>>COC(Br)C(O)O  78.4 ± 0.6  -2.9 ± 0.5
COCBr.O=CO>>COC(Br)C=O.O  79.2 ± 0.5  10.1 ± 0.5
COCBr.O=CO>>OC(O)COCBr  82.4 ± 0.5  -2.8 ± 0.5
COCBr.O=CO>>CO.O=C(O)CBr  96.8 ± 2.1  -6.9 ± 0.5
COC(=O)CBr.O=CO>>COC(O)(CBr)OC=O  40.4 ± 0.6  2.4 ± 0.6
COC(=O)CBr.O=CO>>CO.O=COC(=O)CBr  42.8 ± 0.6  18.5 ± 0.6
COC(=O)CBr.O=CO>>CO/C(=C\Br)OC(O)O  45.3 ± 0.6  29.9 ± 0.6
COC(=O)CBr.O=CO>>CO/C(=C/Br)OC(O)O  45.5 ± 0.6  27.5 ± 0.6
COC(=O)CBr.O=CO>>COC(O)OC(=O)CBr  74.8 ± 0.7  3.2 ± 0.6
COCCBr.O=CO>>COC=O.OCCBr  62.4 ± 0.6  -1.2 ± 0.6
COCCBr.O=CO>>COCC(Br)C(O)O  79.0 ± 0.6  -3.8 ± 0.6
COCCBr.O=CO>>OC(O)COCCBr  83.2 ± 0.6  -3.1 ± 0.6
COCCBr.O=CO>>COC(C=O)CBr.O  83.2 ± 0.6  10.4 ± 0.6
NCBr.O=CO>>Br.C=N.O.[C-]#[O+]  44.1 ± 0.5  32.1 ± 0.5
NCBr.O=CO>>N[C]Br.OCO  68.9 ± 0.4  52.0 ± 0.4
NCBr.O=CO>>N=CBr.O=CO.[H][H]  77.1 ± 0.4  33.5 ± 0.4
C#[N+][O-].O=C(O)CBr>>O=C(CBr)O/C=N\O  10.2 ± 0.6  -23.2 ± 0.6
C#[N+][O-].O=C(O)CBr>>OC1(CBr)OC=NO1  20.0 ± 0.6  -26.4 ± 0.6
C#[N+][O-].O=C(O)CBr>>O=C(CBr)O/N=C\O  39.2 ± 0.6  -28.5 ± 0.6
C#[N+][O-].O=C(O)CBr>>O=C(O)C(Br)/C=N\O  47.5 ± 0.6  -32.6 ± 0.6
C#[N+][O-].O=C(O)CBr>>O=C(O)CO/N=C\Br  49.5 ± 0.6  -23.8 ± 0.6
C#[N+][O-].O=C(O)CBr>>O.O=C(C#[N+][O-])CBr  50.1 ± 0.6  9.9 ± 0.6
C#[N+][O-].CC(=O)CCBr>>CC1(CCBr)OC=NO1  16.0 ± 0.6  -35.2 ± 0.6
C#[N+][O-].CC(=O)CCBr>>CC(=O)CC(Br)/C=N\O  48.3 ± 0.6  -32.6 ± 0.6